Isomers, calculated energies in kcal/mol (gas phase, electronic energies; best shapes found; machine-learned potential, ±0.8 kcal/mol)

O=C(O)[C@@H]1NN2OCC[C@@H]1O2  0
O=C(O)C(N[N+](=O)[O-])C1CC1  4
N=[N+]([O-])OCC/C=C/C(=O)O  10
O=C(O)C(/N=[N+](\[O-])O)C1CC1  13